Computed reactions, easiest found (electronic energies, gas phase; reactants and products apart; closed-shell steps only)

**C=N/C(COC)=C(\C)Cl**

| product | barrier (eV) | reaction energy (eV) | kind |
|---|---|---|---|
| COCC1=NCC1(C)Cl | 1.67 ± 0.03 | 0.03 ± 0.03 | ring closure (ring of 4) |
| C=C(Cl)/C(COC)=N\C | 1.75 ± 0.03 | 0.15 ± 0.03 | [1,5] hydrogen shift |
| C=NC(=C)C(C)Cl.C=O | 2.25 ± 0.03 | 0.40 ± 0.03 | loss of formaldehyde |
| C=C=C(COC)N=C.Cl | 3.11 ± 0.03 | 1.47 ± 0.03 | loss of hydrogen chloride |

---

**CCN1NN1N**

| product | barrier (eV) | reaction energy (eV) | kind |
|---|---|---|---|
| CCN([NH-])N=[NH2+] | 1.28 ± 0.09 | -1.20 ± 0.02 | ring opening |
| CCN1N=N1.N | 2.12 ± 0.02 | -0.45 ± 0.02 | loss of ammonia |
| CC[NH+]1[N-]N1N | 2.62 ± 0.02 | 1.22 ± 0.02 | [1,2] hydrogen shift |

---

**C[SiH2]C#CN(C)C(C=S)CS**

| product | barrier (eV) | reaction energy (eV) | kind |
|---|---|---|---|
| CN=C=C([SiH2]C)S/C=C\CS | 1.13 ± 0.03 | -0.61 ± 0.03 | [3,3] sigmatropic shift |
| C[SiH2]/C=C1/SCC(C=S)N1C | 1.48 ± 0.04 | -1.32 ± 0.03 |  |
| C[SiH2][C@H]1[C]N(C)[C@@H](C=S)CS1 | 1.49 ± 0.03 | 0.01 ± 0.03 |  |
| C[SiH2][C@H]1[C]N(C)[C@H](C=S)CS1 | 1.84 ± 0.03 | 0.06 ± 0.03 |  |
| C[SiH2]C#CN(C)/C(=C/[S-])C[SH2+] | 2.41 ± 0.03 | 1.77 ± 0.03 | [1,3] hydrogen shift |

---

**FP1CC1**

| product | barrier (eV) | reaction energy (eV) | kind |
|---|---|---|---|
| C=CPF | 2.56 ± 0.09 | 0.29 ± 0.01 |  |
| C/C=P\F | 2.71 ± 0.01 | -0.06 ± 0.01 |  |
| C1=PC1.F | 3.23 ± 0.01 | 2.14 ± 0.01 | loss of hydrogen fluoride |
| C=PCF | 3.65 ± 0.02 | 1.34 ± 0.01 |  |

---

**CC([S-])=P1=[O+]C1.ON1[C]C=CC1**

| product | barrier (eV) | reaction energy (eV) | kind |
|---|---|---|---|
| C=O.CC(=S)/P=C1\C=CCN1O | 1.07 ± 0.04 | -1.21 ± 0.04 |  |

---

**C=C=C(CO)[C@H]1C[C@@H]1SN**

| product | barrier (eV) | reaction energy (eV) | kind |
|---|---|---|---|
| C=O.CC#C[C@H]1C[C@@H]1SN | 1.88 ± 0.03 | 0.76 ± 0.03 | loss of formaldehyde |
| C=C1CC(SN)C=C1CO | 2.42 ± 0.09 | -1.71 ± 0.03 | [1,3] shift of a group |
| C=C/C(=C\C(=C)SN)CO | 2.49 ± 0.09 | -0.91 ± 0.03 |  |
| C=C(N)/C(=C/CC=S)CO | 2.55 ± 0.03 | -1.16 ± 0.03 |  |
| C=C=C(CO)C1CC1=S.N | 2.71 ± 0.03 | 0.81 ± 0.03 | loss of ammonia |
| C=C[C@@]1([C@H]2C[C@@H]2SN)CO1 | 2.96 ± 0.03 | -0.10 ± 0.03 |  |
| C#CC(=C)[C@H]1C[C@@H]1SN.O | 3.13 ± 0.03 | 0.51 ± 0.03 | loss of water |
| C#C/C(=C/C(C)SN)CO | 3.33 ± 0.03 | -0.44 ± 0.03 |  |
| C=C=C[C@H]1C[C@@H]1SN.C=O | 3.77 ± 0.03 | 0.90 ± 0.03 | loss of formaldehyde |

---

**CB1OCC(CN)O1**

| product | barrier (eV) | reaction energy (eV) | kind |
|---|---|---|---|
| CB(O)OC/C=C/N | 3.21 ± 0.03 | 0.28 ± 0.02 |  |
| CBOCC(=O)CN | 3.26 ± 0.02 | 1.95 ± 0.02 |  |
| CB(O)OCCC=N | 3.35 ± 0.02 | 0.07 ± 0.02 |  |
| CBOC(C=O)CN | 3.49 ± 0.02 | 2.11 ± 0.02 |  |
| CB(O)O/C=C/CN | 3.73 ± 0.02 | 0.36 ± 0.02 |  |

---

**C=C1SSN[C@H](F)[C@H]1C**

| product | barrier (eV) | reaction energy (eV) | kind |
|---|---|---|---|
| C=C([S-])[C@H](C)[C@@H](F)[NH+]=S | 1.92 ± 0.09 | 1.83 ± 0.09 | ring opening |
| C=C1SSN=CC1C.F | 2.12 ± 0.03 | 0.53 ± 0.03 | loss of hydrogen fluoride |
| C=C1SSNC=C1C.F | 2.18 ± 0.03 | 0.41 ± 0.03 | loss of hydrogen fluoride |
| CC1C(F)N=S2SC12C | 2.26 ± 0.03 | 0.65 ± 0.03 |  |

---

**CC[C@H](C)[Si@H](F)C(C)(C)O**

| product | barrier (eV) | reaction energy (eV) | kind |
|---|---|---|---|
| C=C(C)[Si@@H](F)[C@@H](C)CC.O | 2.98 ± 0.03 | 0.42 ± 0.03 | loss of water |
| CCC(C)[Si](F)=C(C)C.O | 3.16 ± 0.03 | 1.53 ± 0.03 | loss of water |
| C.CC[C@H](C)[Si@H](F)C(C)=O | 3.93 ± 0.03 | 0.46 ± 0.03 | loss of methane |
| C.C/C=C\[SiH](F)C(C)(C)O | 3.94 ± 0.09 | 0.74 ± 0.03 | loss of methane |
| C.C=C(C)[SiH](F)C(C)(C)O | 4.01 ± 0.09 | 0.77 ± 0.03 | loss of methane |

---

**C/C(N)=N/CS.C=CPC**

| product | barrier (eV) | reaction energy (eV) | kind |
|---|---|---|---|
| CPCCSC/N=C(/C)N | 2.13 ± 0.03 | -1.08 ± 0.03 | addition |
| CPC(C)N(CS)C(C)=N | 2.20 ± 0.03 | -0.77 ± 0.03 | addition |
| CPC(CN)/C(C)=N\CS | 2.29 ± 0.03 | -0.38 ± 0.03 |  |
| CPCCN/C(C)=N\CS | 2.63 ± 0.03 | -0.64 ± 0.03 | addition |
| CPC(C)N/C(C)=N\CS | 2.84 ± 0.03 | -0.65 ± 0.03 | addition |
| CP[C@H](C)[C@@H](S)/N=C(/C)N | 3.48 ± 0.03 | -1.19 ± 0.03 | addition |

---

**COC/C(O)=C(C)/C(C)=C/O**

| product | barrier (eV) | reaction energy (eV) | kind |
|---|---|---|---|
| COCC(=O)/C(C)=C(/C)CO | 1.22 ± 0.02 | -0.25 ± 0.02 | [1,5] hydrogen shift |
| COCC(=O)/C(C)=C(\C)CO | 2.47 ± 0.02 | -0.04 ± 0.02 | [1,5] hydrogen shift |
| CO/C=C(O)/C(C)=C(/C)CO | 2.82 ± 0.02 | 0.09 ± 0.02 | [1,5] hydrogen shift |
| COC=C=C(C)/C(C)=C/O.O | 3.82 ± 0.02 | 0.97 ± 0.02 | loss of water |

---

**NC[S+]1CC1OC(F)(F)F**

| product | barrier (eV) | reaction energy (eV) | kind |
|---|---|---|---|
| FC(F)(F)OC1CSC[NH2+]1 | 0.51 ± 0.03 | -1.05 ± 0.03 | [1,3] shift of a group |
| FC(F)(F)OC1C[NH2+]CS1 | 1.25 ± 0.03 | -0.98 ± 0.03 | [1,3] shift of a group |